Isomers by computed energy, kcal/mol (gas phase, electronic energies; best shapes found; ±0.6 kcal/mol)

CC1C(=N)CCN1C  0
CCN1CCC(=N)C1  2
CCN(C)CCC#N  4